Calculated reactions, lowest barriers found (gas phase, electronic energies; products apart; machine-learned potential, ±0.03 eV)

reactant: CSC(C)(CN)C(C)=O
product: C/C(O)=C(/C)CN.C=S
barrier: 2.08 eV
reaction energy: 1.70 eV

reactant: CSC(C)(CN)C(C)=O
product: CS[C@@]1(C)CN[C@@]1(C)O
barrier: 2.40 eV
reaction energy: 0.56 eV

reactant: CSC(C)(CN)C(C)=O
product: CS[C@@](C)(C=N)[C@H](C)O
barrier: 2.65 eV
reaction energy: 0.44 eV

reactant: CSC(C)(CN)C(C)=O
product: CC=O.CS/C(C)=C/N
barrier: 3.07 eV
reaction energy: 1.08 eV

reactant: CSC(C)(CN)C(C)=O
product: C=C(CN)SC.CC=O
barrier: 3.68 eV
reaction energy: 1.28 eV

reactant: CSC(C)(CN)C(C)=O
product: C.CSC1(C)CNC1=O
barrier: 3.87 eV
reaction energy: 0.43 eV